Reactions found by calculation (gas phase, electronic energies)

Cl[C:1]#C[CH:2]1CC[CH2:3][O:4]1>>Cl[CH:1]=C=[CH:2]CC[CH:3]=[O:4]
broken C2–O4, C3–H5; formed C1–H5
energy change -9.5 ± 0.6 kcal/mol, activation energy 48.6 ± 0.6 kcal/mol

Cl[C:1]#C[CH:2]1CCC[O:3]1>>Cl[C:1]1=C=[CH:2]CCC[O:3]1
broken C2–O3; formed C1–O3
energy change 3.3 ± 0.6 kcal/mol, activation energy 56.3 ± 0.6 kcal/mol

ClC#[C:1][CH:2]1CCC[O:3]1>>Cl[C][C:1]1=[CH:2]CCC[O:3]1
broken C2–O3; formed C1–O3
energy change 23.5 ± 0.6 kcal/mol, activation energy 75.1 ± 0.6 kcal/mol

ClC#CC1C[CH2:1][CH2:2][O:3]1>>ClC#CC(C[CH:1]=[CH2:2])[OH:3]
broken C1–H4, C2–O3; formed O3–H4
energy change 9.4 ± 0.6 kcal/mol, activation energy 84.1 ± 0.6 kcal/mol

ClC#C[CH:1]1CC[CH2:2][O:3]1>>ClC#C[C:1](CC[CH3:2])=[O:3]
broken C1–H4, C2–O3; formed C2–H4
energy change -6.4 ± 0.6 kcal/mol, activation energy 88.6 ± 2.1 kcal/mol